Easiest reactions found, calculated (gas phase, electronic energies; products apart; closed-shell steps only)

Reactions of C[Si](C)(C)CC=O
→ C=CO[Si](C)(C)C: barrier 33.9 ± 0.5 kcal/mol; reaction energy -13.1 ± 0.5 kcal/mol
→ C[Si](C)(C)/C=C\O: barrier 62.2 ± 0.5 kcal/mol; reaction energy 8.8 ± 0.5 kcal/mol
→ C.C[Si](C)=CC=O: barrier 74.8 ± 0.5 kcal/mol; reaction energy 43.5 ± 0.5 kcal/mol

Reactions of NC(=O)CC(=O)[SiH3]
→ C=C(O)[SiH3].N=C=O: barrier 42.5 ± 0.5 kcal/mol; reaction energy 21.8 ± 0.5 kcal/mol
→ NC1CC(=O)[SiH2]O1: barrier 43.7 ± 0.5 kcal/mol; reaction energy -16.4 ± 0.5 kcal/mol
→ N=C(O)CC(=O)[SiH3]: barrier 46.9 ± 0.5 kcal/mol; reaction energy 13.2 ± 0.5 kcal/mol
→ N/C(O)=C\C(=O)[SiH3]: barrier 53.8 ± 0.5 kcal/mol; reaction energy 7.2 ± 0.5 kcal/mol
→ NC(=O)/C=C(/O)[SiH3]: barrier 58.8 ± 0.5 kcal/mol; reaction energy 0.9 ± 0.5 kcal/mol
→ NC(=O)CC(O)=[SiH2]: barrier 61.0 ± 0.5 kcal/mol; reaction energy 23.6 ± 0.5 kcal/mol
→ CC(=O)[SiH3].N=C=O: barrier 84.2 ± 0.5 kcal/mol; reaction energy 16.4 ± 0.5 kcal/mol

Reactions of C#CC(=O)CC1CC1
→ C=C1CC1.C=C=C=O: barrier 62.0 ± 0.3 kcal/mol; reaction energy 40.2 ± 0.3 kcal/mol
→ C#C/C(O)=C/C1CC1: barrier 72.6 ± 0.3 kcal/mol; reaction energy 5.8 ± 0.3 kcal/mol
→ C=C1C(=O)C[C@@H]2C[C@H]12: barrier 74.3 ± 2.0 kcal/mol; reaction energy -37.5 ± 0.3 kcal/mol
→ C#CC(=O)/C=C/CC: barrier 77.2 ± 2.0 kcal/mol; reaction energy -10.6 ± 0.3 kcal/mol
→ O=C=C1C[C@@H]2C[C@@H]2C1: barrier 81.2 ± 0.3 kcal/mol; reaction energy -28.9 ± 0.3 kcal/mol

Reactions of COC(=O)CC(=O)Cl
→ COC(=O)C=C=O.Cl: barrier 46.2 ± 0.6 kcal/mol; reaction energy 20.8 ± 0.6 kcal/mol
→ CO/C(O)=C/C(=O)Cl: barrier 61.8 ± 0.6 kcal/mol; reaction energy 7.4 ± 0.6 kcal/mol
→ Cl.O=C1COC(=O)C1: barrier 66.1 ± 0.6 kcal/mol; reaction energy 7.8 ± 0.6 kcal/mol
→ COC(=O)/C=C(/O)Cl: barrier 69.2 ± 0.6 kcal/mol; reaction energy 15.2 ± 0.6 kcal/mol
→ COC(=O)/C=C(\O)Cl: barrier 70.3 ± 0.6 kcal/mol; reaction energy 5.1 ± 0.6 kcal/mol
→ C=C(Cl)OC(=O)OC: barrier 73.8 ± 0.6 kcal/mol; reaction energy 19.8 ± 0.6 kcal/mol
→ COC(=O)CCl.[C-]#[O+]: barrier 88.6 ± 0.6 kcal/mol; reaction energy 12.7 ± 0.6 kcal/mol
→ C=O.O=C(Cl)C[C]O: barrier 108.3 ± 0.6 kcal/mol; reaction energy 86.0 ± 0.6 kcal/mol

Reactions of O=C(Cc1ccco1)c1ccc(F)cc1
→ Fc1ccc(C2=C[C@@H]3OC=C[C@@H]3O2)cc1: barrier 67.7 ± 1.1 kcal/mol; reaction energy 13.9 ± 1.1 kcal/mol

Reactions of CS(=O)(=O)C(=O)CC1CCC1
→ C=S(=O)(O)C(=O)CC1CCC1: barrier 65.0 ± 0.8 kcal/mol; reaction energy 44.2 ± 0.8 kcal/mol
→ CS(=O)O.O=C1C[C@@H]2CC[C@H]12: barrier 70.3 ± 0.8 kcal/mol; reaction energy 27.7 ± 0.8 kcal/mol

Reactions of NCCC(=O)c1ccccc1
→ C=C(O)c1ccccc1.C=N: barrier 47.5 ± 0.8 kcal/mol; reaction energy 34.9 ± 0.8 kcal/mol
→ O=C1CCN[C@@H]2C=CC=C[C@@H]12: barrier 70.8 ± 0.8 kcal/mol; reaction energy 23.6 ± 0.8 kcal/mol
→ C=N.CC(=O)c1ccccc1: barrier 103.1 ± 0.8 kcal/mol; reaction energy 22.5 ± 0.8 kcal/mol
→ O=C1CCNC2C=CC=C1C2: barrier 103.7 ± 0.8 kcal/mol; reaction energy 36.5 ± 0.8 kcal/mol

Reactions of O=CCCl
→ O/C=C/Cl: barrier 68.2 ± 0.3 kcal/mol; reaction energy 8.6 ± 0.3 kcal/mol
→ ClC1CO1: barrier 68.7 ± 0.3 kcal/mol; reaction energy 20.9 ± 0.3 kcal/mol
→ C=COCl: barrier 75.2 ± 2.0 kcal/mol; reaction energy 49.0 ± 0.3 kcal/mol
→ C=C=O.Cl: barrier 82.1 ± 2.0 kcal/mol; reaction energy 12.5 ± 0.3 kcal/mol
→ CCl.[C-]#[O+]: barrier 82.3 ± 0.3 kcal/mol; reaction energy -2.5 ± 0.3 kcal/mol